Easiest reactions found, calculated (gas phase, electronic energies; reactants and products apart; closed-shell steps only; ±0.7 kcal/mol)

product, reaction energy, barrier (kcal/mol)

**C/C=C1\OC(C)(C(C)=N)[SiH2]1**
C#CC.CC(=N)C1(C)O[SiH2]1	+23.5	64.0
C=C(N)C1(C)O/C(=C\C)[SiH2]1	+4.0	69.4  ([1,3] hydrogen shift)
C=C(OC(=[SiH2])CC)C(C)=N	+29.2	79.5


**C=C1N=C(CCl)[C@@H]2C(=O)[C@H]12**
C=C1C=CC(CCl)=N1.[C-]#[O+]	-23.5	26.0  (retro-[2+1] cycloaddition)
O=C1CC2=NC(CCl)=CC12	-1.3	34.6  ([1,5] shift of a group)
C=C1N/C(=C/Cl)[C@@H]2C(=O)[C@H]12	+5.6	69.3  ([1,3] hydrogen shift)


**C/C=C(\O)NC.[C-]#[N+]C/C=C/S**
[CH]N(C/C=C/S)C(C)C(=O)NC	-5.4	30.3  (addition)